Computed reactions, easiest found (electronic energies, gas phase; products apart; closed-shell steps only)

{"reactant": "PCc1cccs1", "reactions_ev": [{"product": "C1=CC2(CP2)SC1", "barrier": 2.54, "reaction_energy": 0.8, "error": 0.02}, {"product": "C1=CSC2(C1)CP2", "barrier": 2.82, "reaction_energy": 0.83, "error": 0.09}, {"product": "P/C=C1\\C=CCS1", "barrier": 4.15, "reaction_energy": 0.67, "error": 0.02, "type": "[1,5] hydrogen shift"}, {"product": "P/C=C1/C=CCS1", "barrier": 4.16, "reaction_energy": 0.6, "error": 0.02, "type": "[1,5] hydrogen shift"}, {"product": "C=P.c1ccsc1", "barrier": 4.18, "reaction_energy": 1.13, "error": 0.02}]}


{"reactant": "C(=C1C=NC1)=C1CCSC1", "reactions_ev": [{"product": "C1#CC2(C=NC1)CCSC2", "barrier": 2.36, "reaction_energy": 0.4, "error": 0.09, "type": "[1,3] shift of a group"}, {"product": "C=C(/C=C1/C=NC1)CC=S", "barrier": 2.95, "reaction_energy": 0.09, "error": 0.09}, {"product": "C=C(/C=C1\\C=NC1)CC=S", "barrier": 2.95, "reaction_energy": 0.12, "error": 0.09}, {"product": "C1=NC=C1/C=C1/CCSC1", "barrier": 3.66, "reaction_energy": 0.72, "error": 0.03, "type": "[1,3] hydrogen shift"}]}


{"reactant": "C=C(C=O)C1(C=O)CC1=S", "reactions_ev": [{"product": "O=CC1=C(C=O)CC(=S)C1", "barrier": 1.13, "reaction_energy": -1.52, "error": 0.03, "type": "[1,3] shift of a group"}, {"product": "C=C(C=O)C(=C=O)CC=S", "barrier": 1.57, "reaction_energy": -0.78, "error": 0.03}]}


{"reactant": "O=C(O)CPCOc1ccccc1", "reactions_ev": [{"product": "OC1(O)CP1COc1ccccc1", "barrier": 2.56, "reaction_energy": 1.32, "error": 0.04}, {"product": "CPCOc1ccccc1.O=C=O", "barrier": 3.36, "reaction_energy": -0.24, "error": 0.04, "type": "loss of carbon dioxide"}, {"product": "OC1CP(COc2ccccc2)O1", "barrier": 4.03, "reaction_energy": 0.66, "error": 0.04}, {"product": "O=CCP(O)COc1ccccc1", "barrier": 4.18, "reaction_energy": 0.08, "error": 0.04}]}


{"reactant": "S=C=C1CCC1Cl", "reactions_ev": [{"product": "S=C(Cl)C1=CCC1", "barrier": 1.74, "reaction_energy": -0.29, "error": 0.02, "type": "[1,3] shift of a group"}, {"product": "C=C1C(=S)CC1Cl", "barrier": 2.31, "reaction_energy": -0.31, "error": 0.09, "type": "[1,3] shift of a group"}, {"product": "S=CC1=CCC1Cl", "barrier": 3.57, "reaction_energy": -0.14, "error": 0.02, "type": "[1,3] hydrogen shift"}]}


{"reactant": "C#CCPOC(F)(F)F", "reactions_ev": [{"product": "C=C1CP1OC(F)(F)F", "barrier": 2.33, "reaction_energy": -0.29, "error": 0.09}, {"product": "FC(F)(F)OP1C=CC1", "barrier": 2.59, "reaction_energy": -0.88, "error": 0.09}, {"product": "C#CC=P.OC(F)(F)F", "barrier": 2.68, "reaction_energy": 1.21, "error": 0.03}, {"product": "FC(F)(F)OPC1C=C1", "barrier": 3.2, "reaction_energy": 0.88, "error": 0.03}, {"product": "C=C=CC(F)(F)F.O=P", "barrier": 3.46, "reaction_energy": 1.07, "error": 0.09}, {"product": "F/C=C1/CPOC1(F)F", "barrier": 4.28, "reaction_energy": -0.82, "error": 0.03}]}